Loss of methylamine, calculated (electronic energies, gas phase; products apart; closed-shell steps only; from a machine-learned potential, ±0.6 kcal/mol)

(barrier, reaction energy; kcal/mol)
CNC(O)(F)S | CN.O=C(F)S | 35.8 | 5.5
CCC(S)(CN)C/C=N/C | CCC(=S)C/C=N/C.CN | 101.9 | 20.5
CNC(N)(N)NC | CN.CNC(=N)N | 55.4 | 5.7
CNC(O)OCC(C)=S | CC(=S)COC=O.CN | 39.5 | 3.5
CC(C)([SiH3])C(C)(O)CN | CC(=O)C(C)(C)[SiH3].CN | 90.9 | 10.8
CCCN(CN)CN | CC/C=N/CN.CN | 74.4 | 12.8